Calculated reaction energies (electronic energies, gas phase; products apart; ±0.6 kcal/mol)

Reactions of C#CC(C)C(C)(C)Br
  Br.C#CC(C)=C(C)C   ΔE = 17.8 kcal/mol  (loss of hydrogen bromide)
  Br.C#CC(C)C(=C)C   ΔE = 23.2 kcal/mol  (loss of hydrogen bromide)
  C#CC(C)(C)C(C)Br   ΔE = 1.3 kcal/mol
  C=C(C)Br.C=C=CC   ΔE = 26.0 kcal/mol
  C#CC(Br)C(C)(C)C   ΔE = 3.1 kcal/mol